C#C/C=C/C=O with 6 partners: lowest calculated barriers found (electronic energies, gas phase; relative to separate molecules)

| partner | products | barrier (kcal/mol) | reaction energy (kcal/mol) |
|---|---|---|---|
| dimethylamine | C#CC(/C=C\O)N(C)C | 8.8 ± 0.6 | -13.3 ± 0.6 |
| formonitrile oxide | C#C[C@@H]1C=NO[C@H]1C=O | 11.8 ± 0.6 | -37.3 ± 0.6 |
| hydroxylamine | C#CC(/C=C\O)NO | 18.2 ± 0.6 | -9.9 ± 0.6 |
| silane | C#CC/C=C\O[SiH3] | 29.4 ± 0.6 | -38.5 ± 0.5 |
| trimethylamine | C#CC(/C=C\O)CN(C)C | 45.7 ± 2.1 | -15.3 ± 0.7 |
| hydrogen fluoride | C=C(F)/C=C/C=O | 52.8 ± 0.5 | -28.6 ± 0.5 |